Calculated reactions, lowest barriers found (electronic energies, gas phase; products apart; closed-shell steps only)

# CCOCC(C)(C)C(C)C#N
  C=COCC(C)(C)C(C)C=N   Ea = 68.0 ± 0.8 kcal/mol; ΔE = 20.9 ± 0.8 kcal/mol
  CC.CC(C#N)C(C)(C)C=O   Ea = 91.5 ± 2.1 kcal/mol; ΔE = 5.1 ± 0.8 kcal/mol
  CCOC[C@]1(C)CN[C][C@H]1C   Ea = 96.3 ± 0.8 kcal/mol; ΔE = 39.6 ± 0.8 kcal/mol
  CC(C)=C(C)C#N.CCOC   Ea = 106.9 ± 0.8 kcal/mol; ΔE = 21.6 ± 0.8 kcal/mol